Calculated reactions, lowest barriers found (gas phase, no zero-point energy; products apart; closed-shell steps only)

**CC1=CC(Br)=C=C1N(C)C**
  C=[N+](C)[c-]1cc(Br)cc1C   barrier 64 ± 3 kJ/mol   ΔE = -169 ± 3 kJ/mol  ([1,4] hydrogen shift)
  CC1=C(N(C)C)C(Br)=C=C1   barrier 272 ± 9 kJ/mol   ΔE = 32 ± 9 kJ/mol  ([1,5] shift of a group)
  CC1=C(N(C)C)C([C]Br)=C1   barrier 275 ± 3 kJ/mol   ΔE = 71 ± 3 kJ/mol
  C=C1C=C(Br)C=C1N(C)C   barrier 308 ± 3 kJ/mol   ΔE = -217 ± 3 kJ/mol  ([1,5] hydrogen shift)

---

**C=C(C)C(C)(O)OC**
  C=C(C)C(C)=O.CO   barrier 180 ± 1 kJ/mol   ΔE = 35 ± 1 kJ/mol  (loss of methanol)
  C=O.CC(C)=C(C)O   barrier 205 ± 1 kJ/mol   ΔE = 63 ± 1 kJ/mol  (loss of formaldehyde)
  C=C(C)C(=C)OC.O   barrier 265 ± 1 kJ/mol   ΔE = 63 ± 1 kJ/mol  (loss of water)
  COC1(C)OC1(C)C   barrier 272 ± 1 kJ/mol   ΔE = 37 ± 1 kJ/mol
  C=C(C)C(=C)O.CO   barrier 276 ± 1 kJ/mol   ΔE = 81 ± 1 kJ/mol  (loss of methanol)
  C.C=C(C)C(=O)OC   barrier 326 ± 2 kJ/mol   ΔE = -26 ± 1 kJ/mol  (loss of methane)
  C=CC.COC(C)=O   barrier 342 ± 1 kJ/mol   ΔE = -6 ± 1 kJ/mol  (loss of propene)

---

**C=C(C)C(=O)SON=C=O**
  C=C(C)C(=O)N=O.O=C=S   barrier 280 ± 3 kJ/mol   ΔE = -44 ± 9 kJ/mol